Calculated reaction energies (gas phase, no zero-point energy; products apart; closed-shell steps only; machine-learned potential, ±0.6 kcal/mol)

reaction, reaction energy (kcal/mol)
C[C@@H]1[C@H](S)[C@@H](N)O[C@@H]1Cl >> C[C@@H](C=O)[C@H](S)C=N.Cl  22.6
C[C@@H]1[C@H](S)[C@@H](N)O[C@@H]1Cl >> C[C@@H]([C@H](O)Cl)[C@H](S)C=N  10.8
C[C@@H]1[C@H](S)[C@@H](N)O[C@@H]1Cl >> C[C@@H]1C(S)=CO[C@@H]1Cl.N  20.8
CC1CCC/C1=N\C=O >> CC1CCC=C1/N=C\O  6.2
CC1CCC/C1=N\C=O >> O/C=N\[C@@]12CCC[C@@H]1C2  18.2
CC1CCC/C1=N\C=O >> C[C@@H]1[C@@H]2CC[C@]12/N=C\O  39.8
CC1CCC/C1=N\C=O >> C[C@@H]1CC[C@@H]2OC=N[C@@H]12  16.4
CC1CCC/C1=N\C=O >> C[C@@H]1CC[C@H]2OC=N[C@H]12  17.4
CC1CCC/C1=N\C=O >> CC1=C(NC=O)CCC1  -6.0
N=C(N)C(F)CS >> NC1(N)SCC1F  8.0
N=C(N)C(F)CS >> NC(N)=C(F)CS  11.1
N=C(N)C(F)CS >> C=C(F)C(=N)N.S  19.8
N=C(N)C(F)CS >> N=C(N)CC(F)S  -0.8
N=C(N)C(F)CS >> CC(F)(S)C(=N)N  -1.8
O[C@@H]1CO[C@]1(Cl)Br >> Cl.OC1=C(Br)OC1  29.0
O[C@@H]1CO[C@]1(Cl)Br >> Br.O=CCO[C]Cl  45.9
O[C@@H]1CO[C@]1(Cl)Br >> O=C(Cl)C(O)CBr  -26.6
O[C@@H]1CO[C@]1(Cl)Br >> C=CO.O=C(Cl)Br  -1.1
O[C@@H]1CO[C@]1(Cl)Br >> Br.O=C1COC1Cl  10.6
O[C@@H]1CO[C@]1(Cl)Br >> O=C(Br)C(O)CCl  -25.2
O[C@@H]1CO[C@]1(Cl)Br >> COC(Cl)(Br)C=O  -2.2
CC#CC(O)COP(=O)(O)O >> CC#CC1COP(O)(O)(O)O1  10.5
CC#CC(O)COP(=O)(O)O >> C=C(O)C#CC.O=P(O)(O)O  12.6
CC#CC(O)COP(=O)(O)O >> CC#CC1COP(=O)(O)O1.O  13.7
CC#CC(O)COP(=O)(O)O >> CC1=CC(O)COP(=O)(O)O1  -18.5
CC#CC(O)COP(=O)(O)O >> CC#CC(O)C=O.O=[PH](O)O  43.9
C=C(OC)C(C)(C)/N=C/CO >> C#CC(C)(C)/N=C/CO.CO  37.3
C=C(OC)C(C)(C)/N=C/CO >> C=C=NC(C)(C)C(=C)OC.O  18.4